Calculated barriers (gas phase, no zero-point energy; closed-shell steps only; machine-learned potential)

Start: C=C(C)C(=C=CC)CCN
1. C/C=C1/CC(C)=C1CCN; Ea = 156 ± 3 kJ/mol  (ring closure (ring of 4))
2. C=C(C)C(=C)/C=C\C.C=N; Ea = 193 ± 3 kJ/mol
3. C=C(C)C(C)=C=CC.C=N; Ea = 431 ± 3 kJ/mol

* * *

Start: NCC(=O)/C(=C/S)SCCO
1. C=CO.NCC(=O)C(=S)CS; Ea = 208 ± 3 kJ/mol
2. NCC(=O)[C@@H]1SCCO[C@@H]1S; Ea = 248 ± 3 kJ/mol
3. CCO.NCC(=O)C(=S)C=S; Ea = 259 ± 3 kJ/mol  (loss of ethanol)
4. C=N.O=C=C(CS)SCCO; Ea = 295 ± 3 kJ/mol
5. C=O.CS/C(=C\S)C(=O)CN; Ea = 405 ± 3 kJ/mol  (loss of formaldehyde)

* * *

Start: Cc1nc(=O)o[nH]1
1. C/C(N=C=O)=N/O; Ea = 226 ± 2 kJ/mol
2. CC(N=O)N=C=O; Ea = 237 ± 2 kJ/mol
3. Cc1noc(O)n1; Ea = 442 ± 2 kJ/mol  ([1,5] hydrogen shift)

* * *

Start: O=C1CCC[SiH2]1
1. OC1=CCC[SiH2]1; Ea = 292 ± 2 kJ/mol  ([1,3] hydrogen shift)
2. C=CC[SiH2]C=O; Ea = 296 ± 2 kJ/mol
3. CCC[SiH]=C=O; Ea = 332 ± 2 kJ/mol
4. C=CC(=O)[SiH2]C; Ea = 354 ± 9 kJ/mol

* * *

Start: COC(=O)[SiH2]OCCC#N
1. CO[SiH2]OCCC#N.[C-]#[O+]; Ea = 121 ± 3 kJ/mol  (loss of carbon monoxide)
2. CO/C(O)=[SiH]\OCCC#N; Ea = 276 ± 3 kJ/mol  ([1,3] hydrogen shift)
3. CO.N#CCCO[SiH]=C=O; Ea = 298 ± 3 kJ/mol  (loss of methanol)
4. COC(=O)C1=N[SiH2]OCC1; Ea = 298 ± 3 kJ/mol

* * *

Start: CCN(C=O)C(=O)C(C)C
1. CC/N=C(/O)C(C)C.[C-]#[O+]; Ea = 189 ± 3 kJ/mol  (loss of carbon monoxide)
2. C=C.CC(C)/C(O)=N/C=O; Ea = 298 ± 3 kJ/mol  (loss of ethylene)
3. C=C.CC(C)C(=O)NC=O; Ea = 364 ± 3 kJ/mol  (loss of ethylene)
4. CC(C)=C=O.CCNC=O; Ea = 367 ± 3 kJ/mol

* * *

Start: C=CCCO[SiH2]c1ccco1
1. c1coc(C2CCO[SiH2]C2)c1; Ea = 298 ± 3 kJ/mol
2. C=CCCO[SiH]1C=CC=CO1; Ea = 322 ± 3 kJ/mol

* * *

Start: C=CC=C=C=S
1. S=C=C1C=CC1; Ea = 155 ± 2 kJ/mol  (ring closure (ring of 4))
2. C1#CSCC=C1; Ea = 159 ± 2 kJ/mol  (ring closure (ring of 6))
3. C=C=CC#CS; Ea = 292 ± 2 kJ/mol  ([1,5] hydrogen shift)

* * *

Start: CCC(F)OC(C)C
1. C/C=C/OC(C)C.F; Ea = 219 ± 2 kJ/mol  (loss of hydrogen fluoride)
2. C=CC.CCC(O)F; Ea = 291 ± 2 kJ/mol  (loss of propene)
3. CC(C)F.CCC=O; Ea = 313 ± 2 kJ/mol
4. CCC.CCC(=O)F; Ea = 376 ± 9 kJ/mol

* * *

Start: CC#COC(=O)CS
1. CC#COC1(O)CS1; Ea = 176 ± 2 kJ/mol
2. CC1[C]OC(=O)CS1; Ea = 187 ± 9 kJ/mol
3. CC#CO.O=C1CS1; Ea = 189 ± 2 kJ/mol
4. CC=C=O.O=C=CS; Ea = 192 ± 2 kJ/mol
5. C[C-]1C2OC(=O)C[S+]12; Ea = 210 ± 9 kJ/mol
6. CC#CO.O=C=CS; Ea = 257 ± 2 kJ/mol
7. CC#CO/C(O)=C\S; Ea = 305 ± 2 kJ/mol  ([1,3] hydrogen shift)

* * *

Start: COC#COC(=O)F
1. C=[O+]/[C-]=C/OC(=O)F; Ea = 232 ± 2 kJ/mol  ([1,4] hydrogen shift)

* * *

Start: CNC1=CCN=N1
1. CNc1cc[nH]n1; Ea = 118 ± 2 kJ/mol  ([1,5] hydrogen shift)
2. CNC1=NN=CC1; Ea = 124 ± 2 kJ/mol  ([1,5] hydrogen shift)
3. C/N=C1/CCN=N1; Ea = 315 ± 2 kJ/mol  ([1,3] hydrogen shift)